Isomers by computed energy, kJ/mol (gas phase, electronic energies; best shapes found; from a machine-learned potential, ±2 kJ/mol)

isomer,energy
CO[C@H]1CC(=O)C[C@@H]1C,0
CO[C@]1(C)OC=C[C@H]1C,52
C=C(OC)C(C)CC=O,74
C=C(OC)C(C)/C=C\O,100

isomer,energy
C=C1S[C@](Cl)(CC)[C@@H]1C,0
C=C[C@]1(Cl)S[C@]1(C)CC,16
C/C=C(\Cl)S/C(C)=C/C,18
C=C[C-](Cl)/[S+]=C(/C)CC,167